Calculated reactions (electronic energies, gas phase; relative to separate molecules; closed-shell steps only; from a machine-learned potential)

# C=C(N)SCF

| product | barrier (kcal/mol) | kind |
|---|---|---|
| CC(=N)SCF | 59.0 ± 0.4 | [1,3] hydrogen shift |
| C=C=N.FCS | 64.0 ± 0.4 |  |
| C=C([NH-])[SH+]CF | 67.7 ± 0.4 | [1,3] hydrogen shift |
| NC(=S)CCF | 68.9 ± 0.4 | [1,3] shift of a group |

# O=C1CCCN(C(=O)Br)S1

| product | barrier (kcal/mol) | kind |
|---|---|---|
| O=C=CCCN(S)C(=O)Br | 63.4 ± 0.7 |  |
| O=C=CCC/[N+]([S-])=C(\O)Br | 68.3 ± 0.7 |  |
| O=C(Br)/N=C/CCC(O)=S | 70.8 ± 0.7 |  |
| C=CCC(=O)S/N=C(\O)Br | 71.6 ± 0.7 |  |
| O=C(Br)N1CCC=C(O)S1 | 72.6 ± 0.8 | [1,3] hydrogen shift |
| C=CCC(=O)S/N=C(/O)Br | 75.3 ± 0.7 |  |
| O=C=NSC(=O)CCCBr | 77.2 ± 0.7 |  |
| O=C1CCC[S+]1/N=C(/[O-])Br | 79.6 ± 2.1 | [1,2] shift of a group |
| Br.O=C1SN2CCC1C2=O | 80.1 ± 0.7 | loss of hydrogen bromide |

# C=C[C@@H]1C[Si@]2(N)CO[C@]12N

| product | barrier (kcal/mol) | kind |
|---|---|---|
| C/C=C/C[Si]1(N)COC1=N | 35.0 ± 0.7 |  |
| C=CC1C[Si](N)=C1N.C=O | 46.0 ± 0.7 | retro-[2+2] cycloaddition |
| C=C[C@@H]1C[Si](=N)CO[C@@H]1N | 66.2 ± 0.7 |  |
| C=C[C@H](C)[C@@]1(N)OC[Si]1=N | 67.8 ± 0.7 |  |
| C=C[C@@H]1C[Si](=N)[C@]1(N)OC | 72.2 ± 0.7 |  |

# CO[C@@H]1CC[C@]1(O)F

| product | barrier (kcal/mol) | kind |
|---|---|---|
| COC1CCC1=O.F | 43.9 ± 0.6 | loss of hydrogen fluoride |
| COC1CC=C1O.F | 62.2 ± 0.6 | loss of hydrogen fluoride |
| COCCCC(=O)F | 72.9 ± 0.6 |  |
| CCC(OC)C(=O)F | 73.0 ± 0.6 |  |
| CO.OC1(F)C=CC1 | 77.6 ± 0.6 | loss of methanol |
| COC1CC=C1F.O | 82.9 ± 0.6 | loss of water |
| COC1=C(F)CC1.O | 85.5 ± 0.6 | loss of water |

# CNC(NC)=C(C)N

| product | barrier (kcal/mol) | kind |
|---|---|---|
| C[N-]/C([NH2+]C)=C(\C)N | 54.0 ± 0.6 | [1,3] hydrogen shift |
| C=C=C(NC)NC.N | 78.5 ± 0.6 | loss of ammonia |
| C.C/N=C(/[C]N)NC | 87.6 ± 0.6 | loss of methane |

# C=CC1=C=C(C=C)CNB1

| product | barrier (kcal/mol) | kind |
|---|---|---|
| C=CC#C/C(=[BH-]\[NH+]=C)C=C | 43.5 ± 0.7 | ring opening |

# NC(Cl)C(=O)CBr

| product | barrier (kcal/mol) | kind |
|---|---|---|
| Cl.N=CC(=O)CBr | 28.8 ± 0.5 | loss of hydrogen chloride |
| NC(CBr)C(=O)Cl | 43.6 ± 0.5 |  |
| NC(Cl)/C(O)=C\Br | 69.9 ± 0.5 | [1,3] hydrogen shift |

# CC/C=C/C=N.CC1C=N1

| product | barrier (kcal/mol) | kind |
|---|---|---|
| CCC[C@@H](C=N)[C@H]1N=C1C | 32.4 ± 0.7 | addition |
| CCC(CC=N)N1C=C1C | 41.9 ± 0.7 | addition |
| CCCC(C=N)N1C=C1C | 45.3 ± 0.8 | addition |

# C=C=C=CC.NC(N)=C(O)S

| product | barrier (kcal/mol) | kind |
|---|---|---|
| C=C=C(CC)C(O)([S-])C(N)=[NH2+] | 9.6 ± 0.8 | addition |
| C=C=C(CC)C(N)(N)C(=O)S | 15.0 ± 0.8 | addition |
| C=C=CC(C)C(N)(N)C(O)=S | 15.1 ± 0.8 | addition |
| C=C(/C=C/C)C(N)(N)C(O)=S | 15.8 ± 0.8 | addition |
| CC=C=C(C)C(O)(S)C(=N)N | 22.9 ± 0.8 | addition |

# CN1NSC1=O

| product | barrier (kcal/mol) | kind |
|---|---|---|
| CN=N.O=C=S | 29.7 ± 2.0 | retro-[2+2] cycloaddition |
| CN=C=O.N=S | 44.0 ± 2.0 | retro-[2+2] cycloaddition |
| C=NN.O=C=S | 69.5 ± 0.4 |  |

# C[C@@H]1OC(C)(C)[C@H]1/C=C\O

| product | barrier (kcal/mol) | kind |
|---|---|---|
| CC(C)OC(C)/C=C/C=O | 53.4 ± 0.5 |  |

# N#COC1(F)CC1

| product | barrier (kcal/mol) | kind |
|---|---|---|
| C=C(F)CN=C=O | 46.8 ± 0.5 |  |
| FC1=CC1.N=C=O | 53.4 ± 0.5 | loss of isocyanic acid |
| C=CC(F)OC#N | 76.0 ± 0.5 |  |